Lowest calculated barriers found (electronic energies, gas phase; relative to separate molecules; products apart, ions in contact; closed-shell steps only)

# C/C(F)=C/O/C(C=O)=C\F

| product | barrier (kcal/mol) | reaction energy (kcal/mol) |
|---|---|---|
| CC(F)(C=O)OC=C=CF | 55.1 ± 0.7 | +8.9 ± 0.7 |
| C=C=CO/C(C=O)=C\F.F | 77.1 ± 0.7 | +27.3 ± 0.7 |
| CC(F)(C=O)/C(C=O)=C\F | 83.9 ± 2.2 | -21.1 ± 0.7 |


# C#C[C@]1(O[C@H](C)F)CN1

| product | barrier (kcal/mol) | reaction energy (kcal/mol) |
|---|---|---|
| C#CC1(OC=C)CN1.F | 59.7 ± 0.6 | +21.7 ± 0.6 |
| C#CC1=NC1.CC(O)F | 63.5 ± 0.6 | +21.5 ± 0.6 |
| CC=O.FC=C=C1CN1 | 65.2 ± 0.6 | +27.5 ± 0.6 |
| C#CC1(O)CN1.C=CF | 76.6 ± 0.6 | +26.4 ± 0.6 |
| C=C1C[C@H](F)O[C@]12CN2 | 81.3 ± 2.1 | -32.2 ± 0.6 |
| C=C=C(C=N)OC(C)F | 85.8 ± 0.6 | -17.0 ± 0.6 |
| C=C1N2C[C@@]12O[C@H](C)F | 86.6 ± 0.6 | +9.8 ± 0.6 |


# C=C1SN=C=C1CC

| product | barrier (kcal/mol) | reaction energy (kcal/mol) |
|---|---|---|
| CC/C(C#N)=C1\CS1 | 6.5 ± 2.1 | -46.9 ± 2.1 |


# CC(S)OC(=O)COCl

| product | barrier (kcal/mol) | reaction energy (kcal/mol) |
|---|---|---|
| CC=S.O=C(O)COCl | 28.1 ± 0.6 | +15.7 ± 0.6 |
| C=CS.O=C(O)COCl | 48.6 ± 0.6 | +18.4 ± 0.6 |
| C=O.CC(S)OC#[O+].[Cl-] | 66.2 ± 2.1 | +57.5 ± 2.1 |


# C#CC#COCF

| product | barrier (kcal/mol) | reaction energy (kcal/mol) |
|---|---|---|
| C#CC(=C=O)CF | 52.7 ± 0.6 | -32.9 ± 0.5 |


# NNC1(Br)COCN1O

| product | barrier (kcal/mol) | reaction energy (kcal/mol) |
|---|---|---|
| NNC1=[N+](O)COC1.[Br-] | 16.8 ± 0.7 | +14.8 ± 0.7 |
| NNC1(Br)COC=N1.O | 60.2 ± 0.6 | -38.3 ± 0.6 |
| NN[C@]1(Br)CO[C@@H](O)N1 | 82.2 ± 0.6 | -43.2 ± 0.6 |


# C=C=COC1CCCN1

| product | barrier (kcal/mol) | reaction energy (kcal/mol) |
|---|---|---|
| C1=NCCC1.C=CC=O | 29.0 ± 0.6 | -11.3 ± 0.6 |
| C1=CNCC1.C=CC=O | 38.9 ± 0.6 | -4.8 ± 0.6 |
| C1=NCCC1.C=C=CO | 39.9 ± 0.7 | +13.4 ± 0.6 |


# CNC(=O)CO.NCOCO

| product | barrier (kcal/mol) | reaction energy (kcal/mol) |
|---|---|---|
| CNC(O)(CO)OCOCN | 32.3 ± 0.8 | +5.8 ± 0.8 |
| CNC(O)(CO)NCOCO | 44.9 ± 0.8 | +3.0 ± 0.8 |
| CNC(=O)C(O)CO.NCO | 82.6 ± 0.8 | -6.1 ± 0.8 |


# C#COCOC.CCOC(C)=N

| product | barrier (kcal/mol) | reaction energy (kcal/mol) |
|---|---|---|
| C=C(N/C=C/OCOC)OCC | 51.3 ± 0.8 | -23.2 ± 0.8 |
| CCO/C(=C\C(C)=N)OCOC | 60.6 ± 0.8 | -41.2 ± 0.8 |


# C=C1CCN/C1=C/O

| product | barrier (kcal/mol) | reaction energy (kcal/mol) |
|---|---|---|
| CC1=C(C=O)NCC1 | 24.8 ± 0.6 | -15.7 ± 0.6 |


# CCNC(Cl)CN(C)C

| product | barrier (kcal/mol) | reaction energy (kcal/mol) |
|---|---|---|
| CC/[NH+]=C/CN(C)C.[Cl-] | 21.3 ± 0.6 | +6.3 ± 0.6 |


# CC(=O)C#COC(C)S

| product | barrier (kcal/mol) | reaction energy (kcal/mol) |
|---|---|---|
| CC(=O)C=C=O.CC=S | 21.7 ± 0.6 | -19.3 ± 0.7 |
| C=CS.CC(=O)C=C=O | 26.4 ± 0.6 | -16.6 ± 0.6 |
| CC(=O)C#CO.CC=S | 49.0 ± 0.6 | +17.1 ± 0.6 |
| CC(=O)/C=C1/OC(C)S1 | 54.6 ± 0.8 | -35.0 ± 0.6 |